Calculated reactions (gas phase, electronic energies; relative to separate molecules; closed-shell steps only; machine-learned potential)

Start: O=C(Br)CP.O=C/C=C/CO

| product | barrier (kcal/mol) | kind |
|---|---|---|
| OC[C@H]1C=CO[C@@](Br)(CP)O1 | 26.4 ± 0.8 | [4+2] cycloaddition |
| OC/C=C/C(O)O/C(Br)=C/P | 37.8 ± 0.8 | addition |
| O=C[C@H](/C=C/O)[C@](O)(Br)CP | 40.2 ± 0.8 | addition |
| O=C[C@H](/C=C/O)[C@@](O)(Br)CP | 40.3 ± 0.8 | addition |
| O=C/C=C/COC(O)(Br)CP | 42.1 ± 0.8 | addition |
| O=CC(CCO)O/C(Br)=C/P | 44.9 ± 0.8 | addition |
| O=CCC(CO)O/C(Br)=C\P | 45.8 ± 0.8 | addition |

Start: CC(=S)/N=C/Cl

| product | barrier (kcal/mol) | kind |
|---|---|---|
| CC1=NC(Cl)S1 | 19.7 ± 0.4 | ring closure (ring of 4) |

Start: C[C@]12S[C@H]1C[C@@H]2Br

| product | barrier (kcal/mol) | kind |
|---|---|---|
| CC1=C(S)CC1Br | 51.2 ± 2.1 |  |
| Br.C[C@@]12C=C[C@@H]1S2 | 58.8 ± 0.5 | loss of hydrogen bromide |
| CC1=C(Br)CC1S | 59.7 ± 0.5 |  |
| C=C1[C@@H](S)C[C@@H]1Br | 61.5 ± 0.5 |  |
| C[C@]1(S)C=C[C@@H]1Br | 62.1 ± 0.5 |  |

Start: C=NC(C)/C(=C/N)NC

| product | barrier (kcal/mol) | kind |
|---|---|---|
| C/N=C1\[C@H](C)N(C)[C@H]1N | 44.8 ± 0.6 |  |
| C#N.C/C=C(\CN)NC | 48.0 ± 0.7 | loss of hydrogen cyanide |
| C/N=C1\[C@H](N)CN[C@H]1C | 53.1 ± 2.1 |  |
| C/C=C(\C=N)NC.C=N | 79.6 ± 0.6 |  |

Start: CC1=CNC(N(C)C)CC1

| product | barrier (kcal/mol) | kind |
|---|---|---|
| C[C@H]1CC[C@H]2N[C@@H]1CN2C | 71.8 ± 0.7 |  |

Start: CCC1=NC1(NO)OC

| product | barrier (kcal/mol) | kind |
|---|---|---|
| CCC#N.CO[C]NO | 27.9 ± 0.7 | retro-[2+1] cycloaddition |
| CCC(=N)/C(=N/O)OC | 30.3 ± 2.1 |  |
| CC/C(=N/O)C(=N)OC | 35.6 ± 2.1 |  |
| CC[C]/N=C(\NO)OC | 38.9 ± 0.6 | ring opening |
| CCC1=[NH+]C1(N[O-])OC | 43.4 ± 0.6 | [1,4] hydrogen shift |
| C=O.CCC1N=C1NO | 53.4 ± 0.6 | loss of formaldehyde |
| CC[C@]12N[C@@]1(OC)NO2 | 60.4 ± 0.7 |  |
| CCC1=NC/1=N\O.CO | 62.6 ± 0.6 | loss of methanol |

Start: CON(C)[C@H](C)C(=N)[C@@H](C)N

| product | barrier (kcal/mol) | kind |
|---|---|---|
| C/N=C(\C)C(=N)C(C)N.CO | 60.6 ± 0.8 | loss of methanol |
| C/C=N/C.COC(=N)C(C)N | 63.7 ± 0.8 |  |
| C/N=C(/C)C(=N)C(C)N.CO | 63.9 ± 0.8 | loss of methanol |
| C=N[C@H](C)C(=N)[C@@H](C)N.CO | 65.2 ± 0.8 | loss of methanol |

Start: C[C@H](N)[C@]1(C)C=CO1

| product | barrier (kcal/mol) | kind |
|---|---|---|
| C/C(=C/C=O)C(C)N | 24.6 ± 0.6 | ring opening |
| C/C(=C\C=O)C(C)N | 29.1 ± 0.6 | ring opening |
| C[C@H]1C=CO[C@]1(C)N | 44.6 ± 0.6 |  |
| CC1=CCO1.CC=N | 58.4 ± 0.6 |  |
| C=CN.CC1=CCO1 | 65.5 ± 0.6 |  |

Start: C#CC(N=O)(SN)/C(C)=C\O

| product | barrier (kcal/mol) | kind |
|---|---|---|
| C#C/C(N=O)=C(\C)C=[OH+].N[S-] | 37.7 ± 2.2 | dissociation |
| C#C/C(N=O)=C(\C)C=O.NS | 38.4 ± 0.8 |  |
| C=C=C(N=O)/C(C)=C\O.N=S | 43.1 ± 0.8 |  |
| C=C1NSC1(N=O)/C(C)=C\O | 69.1 ± 0.8 |  |
| C=C=C(N=O)SN.C=C=CO | 76.7 ± 0.8 |  |

Start: C#CC(=O)/C(C)=N\CC

| product | barrier (kcal/mol) | kind |
|---|---|---|
| C#C/C(O)=C(C)/N=C/C | 33.8 ± 0.6 | [1,5] hydrogen shift |
| C#C/C(O)=C(C)/N=C\C | 35.5 ± 0.6 | [1,5] hydrogen shift |
| C=C1C(=O)C1(C)/N=C/C | 46.7 ± 0.7 |  |
| C=C=C([O-])C(C)=[N+]=CC | 53.0 ± 0.6 | [1,6] hydrogen shift |
| CC1=NCCC=CC1=O | 71.6 ± 0.6 |  |
| CC1=NCCC=C=C1O | 88.0 ± 0.6 |  |

Start: C=C1CCC(N)(N)CC1C

| product | barrier (kcal/mol) | kind |
|---|---|---|
| C=C1CCC(=N)CC1C.N | 56.9 ± 0.7 | loss of ammonia |
| C=C1CCC(N)=CC1C.N | 77.0 ± 0.7 | loss of ammonia |
| C=C1CC=C(N)CC1C.N | 77.8 ± 0.7 | loss of ammonia |
| C[C@H]1C[C@@]2(N)CC[C@]1(C)N2 | 83.0 ± 0.7 |  |
| C=C(CCC(=N)N)C(C)C | 88.2 ± 0.7 |  |
| C=C(CC)C(C)CC(=N)N | 89.2 ± 0.7 |  |
| C=C(C)C(=C)CC[C-](N)[NH3+] | 99.4 ± 0.7 |  |

Start: C=C=C(SCC)[C@H](C)[C@H](C)Br

| product | barrier (kcal/mol) | kind |
|---|---|---|
| CC#C[C@H](C)[C@H](C)Br.CC=S | 43.7 ± 0.8 |  |
| C=C.C=CC(=S)[C@H](C)[C@H](C)Br | 47.4 ± 0.8 | loss of ethylene |
| Br.C=C=C(SCC)C(C)C=C | 52.5 ± 0.8 | loss of hydrogen bromide |
| C=C[C@]1(SCC)C[C@H](Br)[C@H]1C | 55.9 ± 2.1 |  |
| C=C[C@]1([C@H](C)[C@H](C)Br)CCS1 | 106.4 ± 0.8 |  |